Isomers by computed energy, kJ/mol (electronic energies, gas phase; best shapes found; ±3 kJ/mol)

CC1(C)[C@@H](Br)CO[C@]1(C)O < CC1(C)[C@@H](Br)CO[C@@]1(C)O < CC(=O)C(C)(C)C(Br)CO
0, 10, 21